[4+2] cycloaddition, calculated barrier and reaction energy (gas phase, electronic energies; relative to separate molecules; from a machine-learned potential, ±4 kJ/mol)

(barrier, reaction energy; kJ/mol)
C=C/N=C/Cl.S=C/N=C\Br → C=CN1[C@H](Br)N=CS[C@@H]1Cl: 69, -130
C/[B-](C#[O+])=C\F.CC#CC#CN → C/[B-](=C\F)c1[o+]c(C)c#cc1N: 154, +55
C=CN(C)CS.CCC(=O)C#N → CCC1=C=NCC(N(C)CS)O1: 193, +145
C/C(N)=C(/C)Cl.C=NC(=N)Cl → C[C@@]1(Cl)CN=C(Cl)N[C@@]1(C)N: 13, -185
C=CN(C)CS.CCC(=O)C#N → CCC1=C=NC(N(C)CS)CO1: 210, +153
C#CN(C)C#C.C=C/C(O)=C\O → C#CN(C)C1=CC(O)C(O)=CC1: 108, -315
C/[B-](C#[O+])=C\F.CC#CC#CN → C/[B-](=C\F)c1oc(=[NH2+])c#cc1C: 149, +42
C=C(N)C(S)Cl.O=C=C1C=CC1 → N[C@@]1([C@@H](S)Cl)CC(=O)C2=C[C@H]1C2: 129, 0
C1=NCSN=N1.O=C=C(Br)C=O → O=C=C(Br)C1ON2N=CN1CS2: 181, +108
C=CC#COO.CC(P)=C1CC1 → CC1(P)CC=C=C(OO)C12CC2: 98, -169